Computed reactions and their energies (electronic energies, gas phase; products apart; ±3 kJ/mol)

**N#CN/C=C(\N)CO**
→ N=CC(=N)CO.[C-]#[NH+]: energy change 128 kJ/mol
→ N=c1[nH]cc(CO)[nH]1: energy change -72 kJ/mol
→ OCC1=CN[C]NN1: energy change 176 kJ/mol
→ C=C(N)/C=N/C#N.O: energy change 15 kJ/mol  (loss of water)
→ N#C/N=C/C(=N)CO.[H][H]: energy change 130 kJ/mol  (loss of hydrogen)

**C=NC(CCC)CSN**
→ CCCC1CSNCN1: energy change -51 kJ/mol
→ C=NC(C=S)CCC.N: energy change 45 kJ/mol  (loss of ammonia)
→ NSCC1CCCCN1: energy change -66 kJ/mol

**C=C(O)OC(=N)CSC**
→ C=C=O.CSCC(N)=O: energy change -9 kJ/mol  (loss of ketene)
→ CC(=O)O.CSCC#N: energy change -68 kJ/mol  (loss of acetic acid)
→ CSCC(=N)OC(C)=O: energy change -81 kJ/mol  ([1,3] hydrogen shift)
→ C#CO.CSCC(N)=O: energy change 132 kJ/mol